Lowest calculated barriers found (gas phase, electronic energies; relative to separate molecules; products apart, ions in contact; closed-shell steps only; machine-learned potential)

reaction, barrier, reaction energy (kcal/mol)
CNS/C(Br)=C(\F)C#CN=O -> C=N.O=NC#CC(F)C(=S)Br | 44 ± 1 | 16 ± 1
CNS/C(Br)=C(\F)C#CN=O -> CNS/C(Br)=C(\F)C(=O)C#N | 69 ± 1 | -82 ± 1
C[C@@H]1O[C@@H]1C[C@H](F)N=N -> C[C@H]1CC[C@H](F)N=NO1 | 61 ± 2 | -3 ± 1
C[C@@H]1O[C@@H]1C[C@H](F)N=N -> C=C[C@H]1O[C@H]1C.F.N#N | 62 ± 1 | -39 ± 1
C[C@@H]1O[C@@H]1C[C@H](F)N=N -> C=C[C@H](O)C[C@H](F)N=N | 63 ± 1 | -7 ± 1
C[C@@H]1O[C@@H]1C[C@H](F)N=N -> C[C@H](O)/C=C/[C@H](F)N=N | 63 ± 1 | -8 ± 1
COC1(C(Br)=C=O)CCO1 -> COC1=C(Br)C(=O)OCC1 | 24 ± 1 | -37 ± 1
COC1(C(Br)=C=O)CCO1 -> COC1=C(Br)C(=O)CCO1 | 44 ± 1 | -33 ± 1
COC1(C(Br)=C=O)CCO1 -> CO/C(CC=O)=C(\Br)C=O | 44 ± 1 | -18 ± 1
COC1(C(Br)=C=O)CCO1 -> C=O.O=C/C(Br)=C1/CCO1 | 51 ± 1 | 10 ± 1
COC1(C(Br)=C=O)CCO1 -> C=C.COC(=O)C(Br)=C=O | 53 ± 1 | -9 ± 1
COC1(C(Br)=C=O)CCO1 -> C=O.O=C/C(Br)=C1\CCO1 | 54 ± 1 | 8 ± 1
COC1(C(Br)=C=O)CCO1 -> CO.O=C=C(Br)C1=CCO1 | 72 ± 1 | 29 ± 1
COC1=[NH+]C=CC1CN -> CO[C@@]12NC[C@@H]1CC=[NH+]2 | 53 ± 1 | 17 ± 1
C=C1N[C@@H]1[C@](F)(SN)C(=C)C -> C[C@H]1CCC2=N[C@@H]2[C@]1(F)SN | 39 ± 1 | -17 ± 1
C=C1N[C@@H]1[C@](F)(SN)C(=C)C -> CC1(C)CC2=N[C@@H]2[C@]1(F)SN | 44 ± 1 | 0 ± 1
C=C1N[C@@H]1[C@](F)(SN)C(=C)C -> C=C1[C@@H]2N1C(C)(C)[C@@]2(F)SN | 68 ± 2 | 5 ± 1
CC=C=C(O)C#CCC -> C/C=C\C(=O)C#CCC | 45 ± 1 | -24 ± 1
CC=C=C(O)C#CCC -> C=CC1=C(O)C/1=C\CC | 50 ± 1 | 6 ± 1
CC=C=C(O)C#CCC -> CC=C=C1C(O)=C1CC | 52 ± 1 | 20 ± 1
CC=C=C(O)C#CCC -> C/C=C\C1=C(O)C/1=C\C | 76 ± 1 | 3 ± 1
CC=C=C(O)C#CCC -> C.C#CC(=O)C#CCC | 82 ± 1 | 15 ± 1
COC(C)N(C)C(C)=C=O -> C/N=C(/C)C=O.C=COC | 54 ± 1 | 13 ± 1
COC(C)N(C)C(C)=C=O -> C=NC(C)OC.CC#CO | 65 ± 1 | 41 ± 1
COC(C)N(C)C(C)=C=O -> CC1OC(=O)C(C)(C)N1C | 66 ± 2 | -50 ± 1
COC(C)N(C)C(C)=C=O -> C=C=C=O.CNC(C)OC | 69 ± 1 | 32 ± 1
COC(C)N(C)C(C)=C=O -> [CH2-][O+]1C(=O)[C@@H](C)N(C)[C@H]1C | 79 ± 1 | 51 ± 1
CS(=O)(=O)C(=O)CC(O)=[OH+] -> CS(=O)/[O+]=C(/O)CC(=O)O | 21 ± 1 | -18 ± 1
CS(=O)(=O)C(=O)CC(O)=[OH+] -> CS(=O)(=O)C(=O)CC#[O+].O | 60 ± 1 | 20 ± 1
CS(=O)(=O)C(=O)CC(O)=[OH+] -> C=S1(=O)OC1(O)CC(O)=[OH+] | 69 ± 1 | 62 ± 1
CC1(C)CC=NC(Cl)C1 -> CC1(C)C=CN=CC1.Cl | 41 ± 1 | 17 ± 1
CC1(C)CC=NC(Cl)C1 -> CC1(C)C[C]NC(Cl)C1 | 81 ± 1 | 35 ± 1
CC1(C)CC=NC(Cl)C1 -> CC(C)(C)/C=C\N=C\Cl | 108 ± 1 | 20 ± 1
CC1(C)CC=NC(Cl)C1 -> CC(C)(C)/C=C\N=C/Cl | 117 ± 1 | 18 ± 1
CNC(N=O)SC -> C=S.CN/C=N/O | 28 ± 1 | 6 ± 1
CNC(N=O)SC -> C/N=C/SC.N=O | 42 ± 2 | 17 ± 1
CNC(N=O)SC -> CSC1N(C)N1O | 59 ± 1 | 17 ± 1
CC1OCCP1C(=O)O -> CC1OCCP1.O=C=O | 48 ± 1 | -4 ± 1
CC1OCCP1C(=O)O -> C=COCCP=C(O)O | 59 ± 1 | 42 ± 1
CC1OCCP1C(=O)O -> C=CP(CCO)C(=O)O | 70 ± 1 | 15 ± 1
CC1OCCP1C(=O)O -> C=COCCPC(=O)O | 71 ± 1 | 21 ± 1
CC1OCCP1C(=O)O -> C=CP(C(=O)O)C(C)O | 81 ± 1 | 12 ± 1
CC1OCCP1C(=O)O -> CCP(CC=O)C(=O)O | 84 ± 2 | 0 ± 1
CC1OCCP1C(=O)O -> C[C@@H]1OCC[C@@]2(O)OP12 | 92 ± 2 | 20 ± 1
C/C(=C\S)CCl.CC/C(S)=C\Br -> CCC(=S)[C@@H](Br)[C@@](C)(CS)CCl | 23 ± 1 | -21 ± 1
C/C(=C\S)CCl.CC/C(S)=C\Br -> CC[C@@](S)(CBr)[C@@](C)(C=S)CCl | 25 ± 1 | -13 ± 1
C/C(=C\S)CCl.CC/C(S)=C\Br -> CC[C@@H](S)[C@@H](Br)S/C=C(\C)CCl | 52 ± 2 | -22 ± 1
C/C(=C\S)CCl.CC/C(S)=C\Br -> CCC(S)(CBr)S/C=C(\C)CCl | 53 ± 1 | -23 ± 1